Lowest calculated barriers found (electronic energies, gas phase; products apart; closed-shell steps only)

Reactant: CP(C)CC(CO)C1CCC1
Product: CC/C=C/C(CO)CP(C)C
Reaction energy: -26 ± 3 kJ/mol
Barrier: 329 ± 9 kJ/mol

Reactant: CP(C)CC(CO)C1CCC1
Product: C=CCCC(CO)CP(C)C
Reaction energy: -13 ± 3 kJ/mol
Barrier: 334 ± 9 kJ/mol

Reactant: CP(C)CC(CO)C1CCC1
Product: C=O.CP(C)CCC1CCC1
Reaction energy: +80 ± 3 kJ/mol
Barrier: 388 ± 3 kJ/mol

Reactant: C#CCC(C)CO
Product: C=C1CC(C)CO1
Reaction energy: -113 ± 1 kJ/mol
Barrier: 245 ± 1 kJ/mol

Reactant: C#CCC(C)CO
Product: C=C=C.C=CCO
Reaction energy: +112 ± 1 kJ/mol
Barrier: 257 ± 1 kJ/mol

Reactant: C#CCC(C)CO
Product: C#CCC(=C)C.O
Reaction energy: +46 ± 1 kJ/mol
Barrier: 312 ± 1 kJ/mol

Reactant: C#CCC(C)CO
Product: CC1CC=COC1
Reaction energy: -117 ± 1 kJ/mol
Barrier: 330 ± 1 kJ/mol

Reactant: C#CCC(C)CO
Product: C#CCCC.C=O
Reaction energy: +84 ± 1 kJ/mol
Barrier: 394 ± 1 kJ/mol

Reactant: CC(C)C(CO)CC(F)F
Product: CC(C)C(/C=C/F)CO.F
Reaction energy: +88 ± 3 kJ/mol
Barrier: 270 ± 3 kJ/mol

Reactant: CC(C)C(CO)CC(F)F
Product: CC(C)C(/C=C\F)CO.F
Reaction energy: +89 ± 3 kJ/mol
Barrier: 276 ± 3 kJ/mol

Reactant: CC(C)C(CO)CC(F)F
Product: C=C(CC(F)F)C(C)C.O
Reaction energy: +40 ± 3 kJ/mol
Barrier: 300 ± 3 kJ/mol

Reactant: CC(C)C(CO)CC(F)F
Product: C=O.CC(C)CCC(F)F
Reaction energy: +72 ± 3 kJ/mol
Barrier: 361 ± 9 kJ/mol

Reactant: CC(C)C(CO)CC(F)F
Product: CC(C)CC(O)CC(F)F
Reaction energy: -17 ± 3 kJ/mol
Barrier: 427 ± 3 kJ/mol

Reactant: CC(=O)CC(C)CO
Product: C[C@@H]1CO[C@@](C)(O)C1
Reaction energy: -18 ± 1 kJ/mol
Barrier: 154 ± 1 kJ/mol

Reactant: CC(=O)CC(C)CO
Product: C[C@@H]1CO[C@](C)(O)C1
Reaction energy: -17 ± 1 kJ/mol
Barrier: 163 ± 1 kJ/mol

Reactant: CC(=O)CC(C)CO
Product: C/C=C\O.C=C(C)O
Reaction energy: +134 ± 1 kJ/mol
Barrier: 274 ± 1 kJ/mol

Reactant: CC(=O)CC(C)CO
Product: C=C(O)CC(C)CO
Reaction energy: +52 ± 1 kJ/mol
Barrier: 289 ± 1 kJ/mol

Reactant: CC(=O)CC(C)CO
Product: C.CC1COC(=O)C1
Reaction energy: -21 ± 1 kJ/mol
Barrier: 304 ± 1 kJ/mol

Reactant: CC(=O)CC(C)CO
Product: C=C(C)CC(C)=O.O
Reaction energy: +49 ± 1 kJ/mol
Barrier: 311 ± 1 kJ/mol

Reactant: CC(=O)CC(C)CO
Product: C/C(O)=C/C(C)CO
Reaction energy: +42 ± 1 kJ/mol
Barrier: 316 ± 1 kJ/mol

Reactant: CC(=O)CC(C)CO
Product: CC(=O)OCC(C)C
Reaction energy: -49 ± 1 kJ/mol
Barrier: 337 ± 1 kJ/mol

Reactant: CC(=O)CC(C)CO
Product: C=C=O.CC(C)CO
Reaction energy: +124 ± 1 kJ/mol
Barrier: 392 ± 1 kJ/mol

Reactant: CC(=O)CC(C)CO
Product: C=O.CCCC(C)=O
Reaction energy: +88 ± 1 kJ/mol
Barrier: 393 ± 2 kJ/mol

Reactant: N#CCCC(CO)c1ccc(N)cc1
Product: C=O.N#CCC/C=C1/C=CC(N)=CC1
Reaction energy: +211 ± 4 kJ/mol
Barrier: 266 ± 4 kJ/mol

Reactant: N#CCCC(CO)c1ccc(N)cc1
Product: N#CCCC(CO)C1=CCC(=N)C=C1
Reaction energy: +119 ± 4 kJ/mol
Barrier: 349 ± 4 kJ/mol

Reactant: N#CCCC(CO)c1ccc(N)cc1
Product: N#CCC[C@@H]1CO[C@@]12C=CC(N)=CC2
Reaction energy: +174 ± 4 kJ/mol
Barrier: 358 ± 4 kJ/mol

Reactant: N#CCCC(CO)c1ccc(N)cc1
Product: N#C[C@@H]1C[C@@H](CO)C2=CCC(N)=C[C@H]21
Reaction energy: +73 ± 4 kJ/mol
Barrier: 372 ± 4 kJ/mol

Reactant: Nc1ccc(C(CO)CC2CC2)cc1
Product: N=C1C=CC(C(CO)CC2CC2)=CC1
Reaction energy: +117 ± 4 kJ/mol
Barrier: 342 ± 4 kJ/mol

Reactant: O=CCC(CO)c1ccncc1
Product: O[C@@H]1C[C@@H](c2ccncc2)CO1
Reaction energy: -30 ± 4 kJ/mol
Barrier: 152 ± 4 kJ/mol

Reactant: O=CCC(CO)c1ccncc1
Product: OC[C@@H]1C[C@H]2O[C@H]3C=C1[C@@H]2C=N3
Reaction energy: +182 ± 4 kJ/mol
Barrier: 242 ± 4 kJ/mol

Reactant: O=CCC(CO)c1ccncc1
Product: OC[C@@H]1C[C@H]2O[C@@H]3C=N[C@H]2C=C13
Reaction energy: +315 ± 4 kJ/mol
Barrier: 348 ± 4 kJ/mol

Reactant: O=CCC(CO)c1ccncc1
Product: C=O.O=CCCc1ccncc1
Reaction energy: +83 ± 4 kJ/mol
Barrier: 392 ± 4 kJ/mol

Reactant: CC(=O)OCC(Cl)CO
Product: C=C(Cl)CO.CC(=O)O
Reaction energy: +68 ± 3 kJ/mol
Barrier: 239 ± 3 kJ/mol

Reactant: CC(=O)OCC(Cl)CO
Product: CC(=O)OC/C=C\O.Cl
Reaction energy: +48 ± 3 kJ/mol
Barrier: 251 ± 3 kJ/mol

Reactant: CC(=O)OCC(Cl)CO
Product: CC(=O)OCCC=O.Cl
Reaction energy: +35 ± 3 kJ/mol
Barrier: 270 ± 3 kJ/mol

Reactant: CC(=O)OCC(Cl)CO
Product: C=C(O)OCC(Cl)CO
Reaction energy: +120 ± 3 kJ/mol
Barrier: 309 ± 3 kJ/mol

Reactant: CC(=O)OCC(Cl)CO
Product: C=C(Cl)COC(C)=O.O
Reaction energy: +59 ± 3 kJ/mol
Barrier: 310 ± 3 kJ/mol

Reactant: CC(=O)OCC(Cl)CO
Product: C=O.CC(=O)OCCCl
Reaction energy: +91 ± 3 kJ/mol
Barrier: 414 ± 3 kJ/mol

Reactant: CC(=O)OCC(Cl)CO
Product: C[C]O.O=CC(Cl)CO
Reaction energy: +346 ± 3 kJ/mol
Barrier: 447 ± 3 kJ/mol